Computed reactions and barriers (gas phase, no zero-point energy; relative to separate molecules; products in contact; closed-shell steps only; from a machine-learned potential)

COC[CH:1]=[C:2]=O.[O+](=[O:3])[O-:4]>>COC[CH:1]1[C:2](=O)[O:4]O[O:3]1
formed C1–O3, C2–O4
activation energy 7.8 ± 0.7 kcal/mol, energy change -70.2 ± 0.8 kcal/mol

O=C=CCO[CH3:1].[O+](=[O:2])[O-:3]>>O=C=CCO[CH2:1][O:2]O[OH:3]
broken C1–H4; formed C1–O2, H4–O3
activation energy 18.2 ± 2.1 kcal/mol, energy change -50.1 ± 0.8 kcal/mol


[BH3:3].[SiH3]C=[C:1]=[O:2]>>[SiH3]/C=[CH:1]\[O:2][BH2:3]
broken B3–H4; formed C1–H4, O2–B3
activation energy 4.7 ± 0.4 kcal/mol, energy change -49.7 ± 0.4 kcal/mol

[BH3:3].[SiH3][CH:1]=C=[O:2]>>[SiH3][CH2:1][C][O:2][BH2:3]
broken B3–H4; formed C1–H4, O2–B3
activation energy 37.3 ± 0.5 kcal/mol, energy change 1.1 ± 0.3 kcal/mol

[BH3:3].[SiH3][CH:1]=C=[O:2]>>[SiH3][C:1]#C[OH+:2][BH3-:3]
broken C1–H4; formed O2–H4, O2–B3
activation energy 80.9 ± 0.4 kcal/mol, energy change 24.0 ± 0.4 kcal/mol


[BH3:4].[O-][N+](C=[C:1]=[O:2])=[O:3]>>O=[N+]1C=[CH:1][O:2][BH2-:4][O:3]1
broken B4–H5; formed C1–H5, O2–B4, O3–B4
activation energy 5.3 ± 0.5 kcal/mol, energy change -71.5 ± 0.5 kcal/mol

[BH3:5].[O-][N+:3](C=[C:1]=[O:2])=[O:4]>>O=[N+:3]=C[C:1]([O:2][BH3-:5])=[O:4]
broken N3–O4; formed C1–O4, O2–B5
activation energy 7.9 ± 0.5 kcal/mol, energy change -11.0 ± 0.5 kcal/mol

O=[N+]([O-])C=[C:1]=[O:2].[BH3:3]>>O=[N+]([O-])/C=[CH:1]/[O:2][BH2:3]
broken B3–H4; formed C1–H4, O2–B3
activation energy 9.1 ± 0.5 kcal/mol, energy change -60.2 ± 0.5 kcal/mol


C[C@H]1[C@H](N)C(=[O:3])[CH2:2][BH:1]1>>C[C@H]1[C@H](N)C(=[CH2:2])[O:3][BH:1]1
broken B1–C2; formed B1–O3
activation energy 28.0 ± 0.6 kcal/mol, energy change -20.7 ± 0.6 kcal/mol

C[C@@H]1[BH:1]CC(=O)[C@H:2]1N>>CC1[BH2-:1]CC(=O)[C:2]1=[NH2+]
broken C2–H3; formed B1–H3
activation energy 28.7 ± 0.6 kcal/mol, energy change 13.2 ± 0.6 kcal/mol

C[C@H:1]1[C@H](N)C(=O)[CH2:3][BH:2]1>>C[CH2:1]C(N)C(=O)[CH:3]=[BH:2]
broken C1–B2, C3–H4; formed C1–H4
activation energy 53.4 ± 0.6 kcal/mol, energy change 34.3 ± 0.6 kcal/mol

C[C@@H]1B[CH2:1]C(=[O:2])[C@H]1N>>C[C@@H]1B[CH:1]=C([OH:2])[C@H]1N
broken C1–H3; formed O2–H3
activation energy 61.5 ± 0.6 kcal/mol, energy change -3.9 ± 0.6 kcal/mol

C[C@@H]1BCC(=[O:1])[C@H:2]1N>>CC1BCC([OH:1])=[C:2]1N
broken C2–H3; formed O1–H3
activation energy 80.1 ± 0.6 kcal/mol, energy change 6.7 ± 0.6 kcal/mol


C(=[CH2:3])[OH:4].CN(C)/[CH:2]=[CH:1]\Oc1ccccc1>>CN(C)[CH2:2][CH:1](Oc1ccccc1)[CH2:3]C=[O:4]
broken O4–H5; formed C1–C3, C2–H5
activation energy 34.1 ± 1.1 kcal/mol, energy change -30.8 ± 1.1 kcal/mol


C[CH:1](C)[C@@H:2]1[C@@H](O)C[C@:3]1(C)[NH2:4]>>C[C:1](C)=[CH:2]C(O)C[C-:3](C)[NH3+:4]
broken C1–H5, C2–C3; formed N4–H5
activation energy 82.4 ± 0.7 kcal/mol, energy change 56.1 ± 0.7 kcal/mol

CC(C)[C@@H:1]1[C@@H](O)C[C@:2]1(C)[NH2:3]>>CC(C)[CH2:1]C(O)C[C:2](C)=[NH:3]
broken C1–C2, N3–H4; formed C1–H4
activation energy 87.7 ± 0.7 kcal/mol, energy change -8.0 ± 0.7 kcal/mol


CN(C)/C=[CH:1]/[SiH3].c1c[nH:2]cn1>>C[N+](C)=C[CH2:1][SiH3].c1c[n-:2]cn1
broken N2–H3; formed C1–H3
activation energy 25.9 ± 0.8 kcal/mol, energy change 20.2 ± 0.8 kcal/mol

CN(C)/[CH:2]=[CH:1]/[SiH3].c1n[cH:3]c[nH:4]1>>CN(C)[CH2:2][C@@H:1]([SiH3])[C@@H:3]1C=[N:4]C=N1
broken N4–H5; formed C1–C3, C2–H5
activation energy 58.2 ± 0.8 kcal/mol, energy change 0.7 ± 0.8 kcal/mol

CN(C)/[CH:1]=C/[SiH3:2].c1n[cH:4][cH:3][nH]1>>CN(C)[C@@H:1](C=[SiH2:2])[C@H:4]1N=CN[CH2:3]1
broken Si2–H5; formed C1–C4, H5–C3
activation energy 58.8 ± 0.8 kcal/mol, energy change 25.0 ± 0.8 kcal/mol

C[N:2](C)/C=[CH:1]/[SiH3].c1n[cH:3]c[nH]1>>C[NH+:2](C)[CH-][CH:1]([SiH3])[c:3]1c[nH]cn1
broken C3–H4; formed C1–C3, N2–H4
activation energy 68.8 ± 0.8 kcal/mol, energy change 31.9 ± 0.8 kcal/mol

CN(C)/C=C/[SiH3:1].c1n[cH:3][cH:2][nH]1>>CN(C)/C=C/[SiH2:1][CH:3]1N=CN[CH2:2]1
broken Si1–H4; formed Si1–C3, H4–C2
activation energy 69.9 ± 0.8 kcal/mol, energy change -7.3 ± 0.8 kcal/mol


C=C(OC)[CH:3]=[CH2:4].O=[C:2]=[CH2:1]>>C=C(OC)[CH:3]1[CH2:1][C:2](=O)[CH2:4]1
formed C1–C3, C2–C4
activation energy 25.5 ± 0.4 kcal/mol, energy change -23.8 ± 0.4 kcal/mol

COC(C=[CH2:4])=[CH2:3].O=[C:2]=[CH2:1]>>COC1=C[CH2:4][C:2](=O)[CH2:1][CH2:3]1
formed C1–C3, C2–C4
activation energy 36.2 ± 2.0 kcal/mol, energy change -45.9 ± 0.4 kcal/mol

C(=[CH2:1])=[O:2].C=C[C:4](OC)=[CH2:3]>>C=C[C:4](OC)([O:2]C#[CH:1])[CH3:3]
broken C1–H5; formed O2–C4, H5–C3
activation energy 42.2 ± 0.4 kcal/mol, energy change 18.3 ± 0.4 kcal/mol

C(=[CH2:1])=[O:2].C=C(OC)[CH:3]=[CH2:4]>>C=C(OC)[CH2:3][CH2:4][O:2]C#[CH:1]
broken C1–H5; formed O2–C4, H5–C3
activation energy 53.0 ± 0.4 kcal/mol, energy change 19.4 ± 0.4 kcal/mol